Loss of chloromethane, calculated (gas phase, no zero-point energy; closed-shell steps only)

(barrier; kcal/mol)
COCC(O)(C#N)CCl | CCl.COCC(=O)C#N | 95.3 ± 0.6
N#CC(O)(CCl)Cc1ccncc1 | CCl.N#CC(=O)Cc1ccncc1 | 97.9 ± 0.9
COC1=C(C)C1Cl | CC1=CC1=O.CCl | 59.8 ± 0.5
C#CC/C=C\C(=O)CCl | C#C/C=C/C=C=O.CCl | 74.0 ± 0.6
Cc1ccc(CC(O)(C#N)CCl)cc1 | CCl.Cc1ccc(CC(=O)C#N)cc1 | 110.4 ± 1.0
N#CC(O)CCl | CCl.N#CC=O | 100.4 ± 0.4
N#CC(O)(CCl)CC1CC1 | CCl.N#CC(=O)CC1CC1 | 95.6 ± 0.7
CC(O)(C#N)CCl | CC(=O)C#N.CCl | 96.1 ± 0.5
N#CC(O)(CN)CCl | CCl.N#CC(=O)CN | 100.4 ± 0.6
CN(N)C(Cl)N(C)C#N | CCl.CN(N)/C=N/C#N | 63.6 ± 0.6
N#CC(O)(CCl)OC(F)(F)F | CCl.N#CC(=O)OC(F)(F)F | 98.9 ± 0.8